Calculated reactions, lowest barriers found (gas phase, no zero-point energy; relative to separate molecules; products apart, ions in contact; closed-shell steps only; from a machine-learned potential)

{"reactant": "CC1(C)ONCS1", "reactions_kcal_mol": [{"product": "C=C(C)ONCS", "reaction_energy": 16.5, "barrier": 58.2, "error": 0.5}, {"product": "C=C(C)SCNO", "reaction_energy": 14.3, "barrier": 59.5, "error": 0.5}, {"product": "CC(C)(O)SC=N", "reaction_energy": -33.2, "barrier": 63.1, "error": 2.1}]}

{"reactant": "NC[SiH2]Cl.[SiH4]", "reactions_kcal_mol": [{"product": "[H][H].[SiH3]NC[SiH2]Cl", "reaction_energy": -6.4, "barrier": 41.9, "error": 0.4}, {"product": "NC[SiH3].[SiH3]Cl", "reaction_energy": 3.0, "barrier": 49.4, "error": 0.3}, {"product": "NC[SiH]([SiH3])Cl.[H][H]", "reaction_energy": 3.9, "barrier": 64.0, "error": 0.4}]}

{"reactant": "O=C(O)[SiH2]Cl.O=[O+][O-]", "reactions_kcal_mol": [{"product": "O=C(O)[SiH](Cl)OOO", "reaction_energy": -79.5, "barrier": 15.1, "error": 0.6, "type": "addition"}, {"product": "O=C(O)[SiH2]OOOCl", "reaction_energy": -0.2, "barrier": 31.0, "error": 0.8}]}

{"reactant": "CC/C(C)=[O+]/COC", "reactions_kcal_mol": [{"product": "C=C(CC)OC[OH+]C", "reaction_energy": 23.6, "barrier": 30.7, "error": 0.3, "type": "[1,5] hydrogen shift"}, {"product": "C=O.CC/C(C)=[O+]\\C", "reaction_energy": 4.9, "barrier": 64.2, "error": 0.4, "type": "loss of formaldehyde"}, {"product": "CC.CC1=[O+]COC1", "reaction_energy": 12.7, "barrier": 64.9, "error": 0.3, "type": "loss of ethane"}]}

{"reactant": "B.Cl[SiH2]c1ccc(Cl)cc1", "reactions_kcal_mol": [{"product": "BC1C=C([SiH2]Cl)CC=C1Cl", "reaction_energy": -1.8, "barrier": 35.3, "error": 0.7, "type": "addition"}, {"product": "B[C@]1([SiH2]Cl)C=C[C@@H](Cl)C=C1", "reaction_energy": -5.5, "barrier": 37.6, "error": 0.8, "type": "addition"}]}

{"reactant": "CC[C@@H]1CC[C@H]2C[C@@H]12", "reactions_kcal_mol": [{"product": "CCC1CCC=C1C", "reaction_energy": -9.3, "barrier": 67.8, "error": 2.0}]}

{"reactant": "CC1=CO[C@@H](C)[C@H](N)C1(C)C", "reactions_kcal_mol": [{"product": "C[C@@H]1O[C@H]2N[C@@H]1C(C)(C)[C@H]2C", "reaction_energy": 1.4, "barrier": 77.3, "error": 2.1}, {"product": "C[C@@H]1OC[C@]2(C)C[C@]2(C)[C@H]1N", "reaction_energy": 12.7, "barrier": 94.9, "error": 2.1}, {"product": "C/C(=C/OC(C)C=N)C(C)C", "reaction_energy": 20.3, "barrier": 101.9, "error": 0.8}, {"product": "CCO/C=C(/C)C(C)(C)C=N", "reaction_energy": 22.1, "barrier": 104.2, "error": 0.8}]}

{"reactant": "Nc1ccccc1.O=C(O)C[SiH2]Cl", "reactions_kcal_mol": [{"product": "N[C@H]1C=C[C@H]([Si@@H](Cl)CC(=O)O)C=C1", "reaction_energy": 4.9, "barrier": 37.6, "error": 0.9, "type": "addition"}, {"product": "NC1=CCC=C[C@@H]1[Si@@H](Cl)CC(=O)O", "reaction_energy": -1.6, "barrier": 43.4, "error": 0.9, "type": "addition"}, {"product": "NC1=C[C@@H]([Si@@H](Cl)CC(=O)O)C=CC1", "reaction_energy": -1.4, "barrier": 44.0, "error": 0.9, "type": "addition"}, {"product": "NC1=C[C@@H]([Si@H](Cl)CC(=O)O)C=CC1", "reaction_energy": -1.9, "barrier": 46.8, "error": 0.9, "type": "addition"}, {"product": "NC1(O/C(O)=C\\[SiH2]Cl)C=CC=CC1", "reaction_energy": 37.4, "barrier": 50.3, "error": 0.9, "type": "addition"}, {"product": "N=C1C=CC=CC1C(O)(O)C[SiH2]Cl", "reaction_energy": 24.3, "barrier": 51.3, "error": 0.9, "type": "addition"}, {"product": "N=C1C=CC=C[C@@H]1O[C@@H](O)C[SiH2]Cl", "reaction_energy": 39.5, "barrier": 80.7, "error": 0.9, "type": "addition"}]}